Easiest reactions found, calculated (gas phase, electronic energies; products apart; ±0.7 kcal/mol)

# C#CCC(O)(OC)[N+](=O)[O-]

| product | barrier (kcal/mol) | reaction energy (kcal/mol) |
|---|---|---|
| C#CCC(=O)OC.O=NO | 14.3 | -3.7 |
| C#C/C=C(\O)OC.O=NO | 32.0 | 13.1 |
| C#CCC(O)(OC)ON=O | 37.4 | -1.5 |